Calculated relative energies of isomers, kcal/mol (gas phase, electronic energies; best shapes found; from a machine-learned potential)

isomer,energy
CN1CC(=O)C(CF)C1,0.0
C=C(CN(C)C)C(=O)F,2.6 ± 0.6
CN1CC(O)=C(CF)C1,13.4 ± 0.6
CN(C)CC(=C=O)CF,22.4 ± 0.6
CN(C)C1C(O)=C1CF,61.6 ± 0.6

isomer,energy
CC1(O)OC(=O)/C(=C\O)O1,0.0
CC(=O)OC(=O)/C(O)=C\O,4.5 ± 0.4
CC(=O)OC(=O)C(=O)CO,4.9 ± 0.4
C=C(O)OC(=O)C(=O)CO,23.6 ± 0.4

isomer,energy
CCC1=CCCCC1=O,0.0
C=C(CC)C(=C=O)CC,26.1 ± 0.4
CC/C=C/C(=C=O)CC,26.9 ± 0.4
C=CCCC(=C=O)CC,33.1 ± 0.4
CCC(=C=O)C1CCC1,35.8 ± 0.4

isomer,energy
CC(=O)OC1CC(=O)NC1=O,0.0
CC(=O)OC1C=C(N)OC1=O,26.5 ± 0.8
CC(=O)OC(=C=O)CC(N)=O,39.3 ± 0.8
CC(=O)OC(=C=O)CC(=N)O,49.4 ± 0.8
C=C(O)OC(=C=O)CC(N)=O,64.4 ± 0.8